[R]NC(=O)NC(=C)C ([1,3] hydrogen shift): computed barriers for 6 substituents R (gas phase, electronic energies; lowest routes found; ±0.6 kcal/mol)

R = methyl: C=C(C)NC(=O)NC → C=C(C)N/C(O)=N\C

| R | barrier (kcal/mol) | reaction energy (kcal/mol) |
|---|---|---|
| carboxy | 42.5 | +14.8 |
| difluoromethyl | 44.9 | +13.7 |
| silyl | 45.1 | +16.2 |
| ethynyl | 45.3 | +9.9 |
| methyl | 47.2 | +17.1 |
| H | 47.5 | +14.4 |